Loss of acetaldehyde: 12 computed examples (electronic energies, gas phase; products apart; closed-shell steps only)

(barrier, reaction energy; kcal/mol)
CCOC1(CF)COCC1=O → CC=O.OC1=C(CF)COC1: 57.6 ± 0.8, 11.2 ± 0.8
C[C@@H](O)O[C@](C)(O)[C@H](C)S → CC(S)C(C)(O)O.CC=O: 46.6 ± 0.7, 11.6 ± 0.7
CNCCCNC(C)O → CC=O.CNCCCN: 40.3 ± 0.6, 11.6 ± 0.6
CCOC1C=C(CSCC)N1 → CC=O.CCSCC1C=CN1: 52.8 ± 0.8, 11.3 ± 0.8
C=COOC(C)CC → CC=O.CCC(C)=O: 16.9 ± 0.5, -64.5 ± 0.3
CCOC(CC)/C(O)=C/Br → CC/C=C(\O)CBr.CC=O: 54.0 ± 0.7, 6.3 ± 0.7
C=C=C(C#CF)OCC → C=C=C=C=CF.CC=O: 43.4 ± 0.6, -5.0 ± 0.7
CC(OCF)OCBr → CC=O.FCOCBr: 87.6 ± 0.6, 13.4 ± 0.6
CC1=C(/C(=C/Cl)[C@H](C)O)[C@@H]1C → CC1=C(/C=C/Cl)C1C.CC=O: 91.0 ± 0.8, 16.1 ± 0.8
C=COC(CN)OC → CC=O.CO/C=C/N: 47.9 ± 0.6, 10.6 ± 0.6
CCOC1(C=S)CO1 → CC=O.S/C=C1\CO1: 49.6 ± 0.6, 18.2 ± 0.6
C=CC(C=C)(C=N)C(C)O → C=C/C(C=N)=C/C.CC=O: 43.5 ± 0.7, 9.3 ± 0.7